Addition: 10 computed examples (gas phase, no zero-point energy; relative to separate molecules; closed-shell steps only)

barrier, reaction energy in kJ/mol
C=C1CPC1=S.N=C(S)/C=C\N>>N=C(S)/C=C\NCC1=C(S)PC1  102 ± 4  -33 ± 4
C=CC1CB1N.NCC(=O)CF>>C[C@@H](O/C(=C/F)CN)[C@@H]1CB1N  168 ± 4  -17 ± 4
FC#CC1CO1.FC1CNC=N1>>F/C=C(\[C@@H]1CO1)N1C=NC[C@H]1F  174 ± 4  -209 ± 4
FOC1CC=N1.S=C1C=CC1>>FO[C@@H]1CC=[N+]1[C@@H]1C=C([S-])C1  71 ± 3  +51 ± 3
C#CCC#N.N#CC(=S)SN>>C#CCC(=N)NSC(=S)C#N  242 ± 3  -50 ± 3
BC(=O)C(=C)Cl.CC(=C=N)CO>>B/C(O)=C(\Cl)CCC(=C=N)CO  178 ± 9  -94 ± 4
CC(=N)C(C)=N.N[C@@]1(F)O[C@@H]1Cl>>CC(=N)[C@@](C)(N)N[C@@]1(F)O[C@@H]1Cl  181 ± 4  -50 ± 4
C/N=C(\N)CCl.C1=CCCC1>>CN(/C(N)=C/Cl)C1CCCC1  158 ± 3  -32 ± 3
N=CC(O)(F)P.O=c1ncc(=S)oo1>>N=C[C@@](O)(F)PO[C@@H]1N=CC(=S)OO1  267 ± 4  -77 ± 4
C/N=C(/S)N=N.ClPC1CC1>>C/N=C(/S)[N-][NH2+]P(Cl)C1CC1  107 ± 3  -18 ± 3